Computed reactions, easiest found (gas phase, no zero-point energy; relative to separate molecules; products apart, ions in contact; closed-shell steps only)

Start: C=C1NC1(C)Br.C[C@@H](F)[C@@H](O)Br

| product | barrier (eV) | reaction energy (eV) |
|---|---|---|
| CC1=NC1(C)Br.C[C@@H](F)[C@@H](O)Br | 1.66 ± 0.04 | -0.42 ± 0.04 |
| C[C@@H](F)[C@H](Br)OC[C@@H]1N[C@]1(C)Br | 2.55 ± 0.04 | -1.06 ± 0.04 |

Start: OC(=C=C=S)CCl

| product | barrier (eV) | reaction energy (eV) |
|---|---|---|
| O=C(C=C=S)CCl | 1.63 ± 0.02 | -0.70 ± 0.02 |
| C=C(O)C#CSCl | 2.46 ± 0.02 | 0.58 ± 0.02 |
| C=C(O)C(Cl)=C=S | 2.60 ± 0.09 | -0.05 ± 0.02 |
| CCl.O=C=C=C=S | 3.60 ± 0.02 | -0.17 ± 0.02 |

Start: CSCC(=O)P.N#CCSCl

| product | barrier (eV) | reaction energy (eV) |
|---|---|---|
| CS/C=C(\P)OC(=N)CSCl | 1.58 ± 0.03 | 0.07 ± 0.03 |
| CSCC(=O)[PH2](Cl)SCC#N | 1.79 ± 0.09 | -0.73 ± 0.03 |
| CSCC(=O)P/N=C/CSCl | 2.89 ± 0.03 | -0.56 ± 0.03 |

Start: CC1(C)CCCC(Cl)O1

| product | barrier (eV) | reaction energy (eV) |
|---|---|---|
| C=C(C)CCCC(O)Cl | 2.80 ± 0.03 | 0.63 ± 0.03 |
| CC(C)=CCCC(O)Cl | 3.24 ± 0.03 | 0.58 ± 0.03 |
| CC(C)CCCC(=O)Cl | 3.54 ± 0.03 | -0.13 ± 0.03 |
| CC(C)(O)CC/C=C/Cl | 3.70 ± 0.03 | 0.71 ± 0.03 |

Start: CCC(C)(O)C#COC

| product | barrier (eV) | reaction energy (eV) |
|---|---|---|
| C=C.COC=C=C(C)O | 2.25 ± 0.02 | 0.64 ± 0.02 |
| C/C=C(\C)C#COC.O | 3.00 ± 0.02 | 0.49 ± 0.02 |
| C#COC.CCC(C)=O | 3.19 ± 0.02 | 0.49 ± 0.02 |
| CCC1(C)O/C1=C/OC | 3.43 ± 0.02 | -0.03 ± 0.02 |
| C.CCC(=O)C#COC | 3.84 ± 0.02 | 0.28 ± 0.02 |
| CC.COC#CC(C)=O | 3.92 ± 0.02 | 0.39 ± 0.02 |

Start: C=CC(CO)CC(=O)CC

| product | barrier (eV) | reaction energy (eV) |
|---|---|---|
| C/C=C/CC(=O)CC.C=O | 1.96 ± 0.02 | 0.79 ± 0.02 |
| C/C=C1\C[C@@H](CO)[C@@H](C)O1 | 2.38 ± 0.02 | -0.03 ± 0.02 |
| CCC1(O)CC=C(CO)C1 | 2.83 ± 0.02 | -0.25 ± 0.02 |
| CCC(=O)C[C@@H]1CO[C@@H]1C | 3.03 ± 0.02 | 0.27 ± 0.02 |
| C=CC(/C=C(\O)CC)CO | 3.16 ± 0.02 | 0.48 ± 0.02 |
| C=CC(CO)C/C(O)=C/C | 3.24 ± 0.02 | 0.49 ± 0.02 |
| CCC(=O)CC1CCOC1 | 3.34 ± 0.02 | -0.33 ± 0.02 |
| C=CCCC(=O)CC.C=O | 4.13 ± 0.02 | 0.86 ± 0.02 |

Start: C/C=C1\CC(S)N1

| product | barrier (eV) | reaction energy (eV) |
|---|---|---|
| C/C=C(/N)CC=S | 1.39 ± 0.02 | -0.36 ± 0.02 |
| C/C=C(/[NH-])CC=[SH+] | 1.95 ± 0.09 | 1.75 ± 0.09 |
| C/C=C(\C)NC=S | 3.08 ± 0.02 | -0.92 ± 0.02 |

Start: CC(N=N)ON.SC1COCS1

| product | barrier (eV) | reaction energy (eV) |
|---|---|---|
| CC([NH+]=N)ON.[S-]C1COCS1 | 0.95 ± 0.04 | 0.73 ± 0.04 |